Isomers, calculated energies in eV (electronic energies, gas phase; best shapes found)

| isomer | energy |
|---|---|
| CC(C)(C=O)C=C=O | 0.00 |
| C=C(C)C(O)C=C=O | 0.49 ± 0.01 |
| CC1(C)C=C1C(=O)O | 0.79 ± 0.01 |
| CC1(C)C(=C=O)C1O | 1.04 ± 0.01 |
| CC(C)(C#CO)C=O | 1.33 ± 0.01 |
| C=C(C)C(O)C#CO | 1.85 ± 0.01 |

| isomer | energy |
|---|---|
| C=C/C=C(/N)C#N | 0.00 |
| C=C/C=C(\N)C#N | 0.01 ± 0.02 |
| C/C=C\C(=N)C#N | 0.12 ± 0.02 |
| C=CCC(=N)C#N | 0.23 ± 0.02 |
| N#CC1(N)C=CC1 | 0.72 ± 0.02 |
| N#CC1([NH3+])C=C[CH-]1 | 3.58 ± 0.02 |

| isomer | energy |
|---|---|
| C#CCC(C)=O | 0.00 |
| C#CC(C)C=O | 0.26 ± 0.01 |
| C#CC(=C)CO | 0.67 ± 0.01 |
| C#CC1(C)CO1 | 1.15 ± 0.01 |
| CC1=C=COC1 | 1.69 ± 0.01 |

| isomer | energy |
|---|---|
| C=C1CSC(S)=C1Br | 0.00 |
| S=C(S)C(Br)=C1CC1 | 1.38 ± 0.02 |
| S=C=C(Br)C1(S)CC1 | 1.44 ± 0.02 |
| SC(S)=C(Br)C1=CC1 | 2.27 ± 0.02 |
| S[C@]12S[C@]1(Br)C21CC1 | 2.72 ± 0.02 |

| isomer | energy |
|---|---|
| C=CC(=C)/C(N)=C/C | 0.00 |
| C/C=C(\N)C1=CCC1 | 0.25 ± 0.02 |
| C=CC(N)=C1CCC1 | 0.27 ± 0.02 |
| CC/C(N)=C1/C=CC1 | 0.45 ± 0.02 |
| CC1CCC=C=C1N | 0.79 ± 0.02 |

| isomer | energy |
|---|---|
| ClC1=C(C2CP2)OCC1 | 0.00 |
| CC(=P)C1=C(Cl)CCO1 | 0.05 ± 0.03 |
| C/C(P)=C1/OCC=C1Cl | 0.08 ± 0.03 |
| C=C(P)C(=O)/C(Cl)=C\C | 0.14 ± 0.03 |
| C=C(P)C1=C(Cl)CCO1 | 0.21 ± 0.03 |
| C=C([PH-])C1=[O+]CCC1Cl | 1.55 ± 0.09 |

| isomer | energy |
|---|---|
| CSB(C)N(C)C(C)C | 0.00 |
| CSCBN(C)C(C)C | 1.04 ± 0.03 |
| CS[BH-]1C[N+]1(C)C(C)C | 1.86 ± 0.03 |

| isomer | energy |
|---|---|
| OCC1=C(Cl)CNS1 | 0.00 |
| Cl[C@H]1CNS[C@@]12CO2 | 0.42 ± 0.02 |
| OCC1=S=NCC1Cl | 0.65 ± 0.02 |
| C=C1[C-](Cl)CN[S+]1O | 2.81 ± 0.09 |

| isomer | energy |
|---|---|
| CC(C)(C)C(O)C(=O)CO | 0.00 |
| CC(C)(C)C(O)/C(O)=C/O | 0.33 ± 0.02 |
| CC(C)(C)C(O)/C(O)=C\O | 0.54 ± 0.02 |
| CC(C)(C)/C(O)=C(\O)CO | 0.60 ± 0.02 |
| CC(C)(C)[C@H](O)[C@]1(O)CO1 | 0.81 ± 0.02 |

| isomer | energy |
|---|---|
| CC(S)N(C)CN | 0.00 |
| CCN(C)CNS | 0.57 ± 0.02 |
| CC([S-])[NH+](C)CN | 0.77 ± 0.02 |